Calculated relative energies of isomers, kcal/mol (electronic energies, gas phase; best shapes found; machine-learned potential, ±0.6 kcal/mol)

| isomer | energy |
|---|---|
| CC1=CCBC(N)=C1F | 0 |
| CB1C=C(C)C(F)=C1N | 8 |
| CC1=C(F)C(=[NH2+])[BH2-]C=C1 | 11 |
| CC1=C(F)C(=[NH2+])[BH-]=CC1 | 12 |
| CC1=C(F)C(=[NH2+])[BH-]2CC21 | 21 |